[R]C=CC with phosphine (addition): computed barriers for 10 substituents R (gas phase, electronic energies; relative to separate molecules; lowest routes found; from a machine-learned potential)

R = oxiranyl: C/C=C/C1CO1.P → C[C@H](P)C[C@H]1CO1

| R | barrier (kcal/mol) | reaction energy (kcal/mol) |
|---|---|---|
| methoxycarbonyl | 43.1 ± 0.6 | -21.8 ± 0.6 |
| dihydroxyboryl | 45.5 ± 0.5 | -23.0 ± 0.5 |
| H | 45.9 ± 0.3 | -25.1 ± 0.3 |
| tert-butyl | 46.3 ± 0.6 | -20.7 ± 0.6 |
| mercapto | 47.5 ± 0.4 | -23.0 ± 0.4 |
| bromo | 47.6 ± 2.0 | -26.7 ± 0.3 |
| cyclopropyl | 48.0 ± 0.5 | -22.4 ± 0.5 |
| oxiranyl | 48.3 ± 0.5 | -22.4 ± 0.5 |
| 4-fluorophenyl | 48.3 ± 0.8 | -21.4 ± 0.8 |
| vinyl | 50.8 ± 0.4 | -18.5 ± 0.4 |